Loss of nitrogen, calculated (gas phase, no zero-point energy; products apart, ions in contact; closed-shell steps only; ±3 kJ/mol)

reaction energy in kJ/mol
CC(=C=N)/N=N\C(=O)F>>CC#CNC(=O)F.N#N  -239
N#CCCC([O-])(N=[N+]=[N-])OO>>N#CCC/N=C(/[O-])OO.N#N  -168
CCC(OC)SN=N>>CCC(S)OC.N#N  -236
C=c1nnoc1=C>>C=C1CC1=O.N#N  -100
CO[C@@](C)(N=N)[C@H](C)O>>C[OH+][C-](C)C(C)O.N#N  +114
C=NC1=C(C(=O)N=N)NC1>>C=NC1CNC1=C=O.N#N  -155